Loss of ethanol, calculated (gas phase, electronic energies; products apart, ions in contact; closed-shell steps only; ±0.5 kcal/mol)

reaction energy, barrier in kcal/mol
C=NC(CCl)(OCC)SC → C=N/C(=C\Cl)SC.CCO: 19.5, 63.3
CCOCO/C=C(\C)CC → C=[O+][CH-]C(=C)CC.CCO: 62.3, 79.2
C=NC(S)(OC)OCC → C=NC(=S)OC.CCO: 3.5, 34.5
CC([NH3+])CCO → CC=[NH2+].CCO: 12.9, 89.9
CCOC(C)=C=COC → C=C=C=COC.CCO: 29.2, 80.2